[1,2] shift of a group, calculated (gas phase, no zero-point energy; from a machine-learned potential)

barrier, reaction energy in kcal/mol
C[Si](C)(C)C1=CC([O-])(CC#N)C=CC1=O → C[Si](C)(C)C1=C([O-])C=CC(=O)C1CC#N: 7.5 ± 1.1, -14.8 ± 1.1
[C-]#[N+]COc1ccccc1 → N#CCOc1ccccc1: 37.1 ± 0.7, -19.3 ± 0.7
[C-]#[N+]Cc1ccc(C#N)cc1 → N#CCc1ccc(C#N)cc1: 38.6 ± 0.8, -23.1 ± 0.8
[C-]#[N+]CP(C)C → CP(C)CC#N: 38.8 ± 0.4, -24.4 ± 0.4
[C-]#[N+]CC=C → C=CCC#N: 38.9 ± 0.3, -23.0 ± 0.4
[C-]#[N+]CC → CCC#N: 39.3 ± 0.3, -22.6 ± 0.3
[C-]#[N+]CCC(C)=O → CC(=O)CCC#N: 39.5 ± 0.5, -23.0 ± 0.5
[C-]#[N+]CCC → CCCC#N: 39.5 ± 0.3, -22.6 ± 0.3
[C-]#[N+]CC(N)=O → N#CCC(N)=O: 39.7 ± 0.4, -23.1 ± 0.4
[C-]#[N+]CC(F)(F)F → N#CCC(F)(F)F: 41.2 ± 0.5, -23.6 ± 0.5